Partners for C#CC(=C)C: lowest calculated barriers found (electronic energies, gas phase; relative to separate molecules)

- dimethylborane → C#CC(C)CB(C)C (barrier 4.2 ± 0.6 kcal/mol, reaction energy -30.5 ± 0.6 kcal/mol)
- formonitrile oxide → C=C(C)c1ccno1 (barrier 12.6 ± 0.6 kcal/mol, reaction energy -81.9 ± 0.6 kcal/mol)
- 1-methoxybutadiene → C=C(C)C1=CCC=CC1OC (barrier 22.9 ± 0.5 kcal/mol, reaction energy -51.3 ± 0.5 kcal/mol)
- methyl vinyl ether → COC1CC=C=C(C)C1 (barrier 30.9 ± 0.4 kcal/mol, reaction energy -13.8 ± 0.4 kcal/mol)
- hydrogen cyanide → CC1=C=CC=NC1 (barrier 32.7 ± 0.5 kcal/mol, reaction energy +1.6 ± 0.5 kcal/mol)
- pyridine → C=C(C)C1=C[C@@H]2C=C[C@H]1C=N2 (barrier 34.0 ± 0.8 kcal/mol, reaction energy -15.1 ± 0.8 kcal/mol)
- aniline → C#C[C@@]1(C)C[C@]2(N)C=C[C@H]1C=C2 (barrier 37.9 ± 0.9 kcal/mol, reaction energy +8.3 ± 0.8 kcal/mol)
- hydrogen sulfide → C=C=C(C)CS (barrier 40.3 ± 0.4 kcal/mol, reaction energy -20.1 ± 0.4 kcal/mol)